Calculated reactions, lowest barriers found (gas phase, no zero-point energy; products apart; closed-shell steps only; from a machine-learned potential)

product, barrier, reaction energy (kcal/mol)

CCC/N=C\C(C)=O
CC/C=N/C=C(/C)O	33.8 ± 0.6	-5.4 ± 0.6
C=C.C=NCC(C)=O	54.3 ± 0.6	24.9 ± 0.6
CC/C=[NH+]/C=C(/C)[O-]	58.6 ± 0.6	7.0 ± 0.6
C.CC/C=N\C=C=O	82.1 ± 0.6	22.4 ± 0.6

---

C/N=C/C#N
C=[NH+][CH-]C#N	66.8 ± 0.4	21.1 ± 0.4
C=NC=C=N	100.9 ± 0.4	24.4 ± 0.3
CN=C=C=N	109.8 ± 0.4	42.5 ± 0.3

---

C=CC/N=C\C#N
C=C/C=N/C=C=N	50.9 ± 0.5	18.6 ± 0.5
C=C/C=N\C=C=N	53.5 ± 0.5	19.3 ± 0.5
C#C.C=NCC#N	68.8 ± 0.5	38.3 ± 0.5
C=CN=C=CN=C	74.1 ± 0.5	28.7 ± 0.5
C1=CN2CC(C2)N=1	96.5 ± 2.1	77.2 ± 0.5

---

CN(C)C/N=C/C1CC1
CN(C)CN1C=CCC1	54.5 ± 0.6	-14.5 ± 0.6
C=NC.C=NCC1CC1	56.4 ± 0.6	21.1 ± 0.6
C=NC=C1CC1.CNC	73.5 ± 0.7	34.1 ± 0.6

---

C=CCC/N=C/S(C)(=O)=O
C=CCC(N=C)S(C)(=O)=O	28.6 ± 0.7	-2.6 ± 0.7
C=CCC/N=C/S(=C)(=O)O	64.3 ± 0.7	43.5 ± 0.7
C=C=C.C=NCS(C)(=O)=O	65.9 ± 0.7	34.3 ± 0.7
C=CC/C=N/C=S(C)(=O)O	74.0 ± 0.7	37.3 ± 0.7
C=CC1CN1C=S(C)(=O)O	78.5 ± 0.7	60.9 ± 0.7

---

CC(=O)OC/N=C\C(C)(C)C
C=NC(OC(C)=O)C(C)(C)C	36.4 ± 0.8	-5.1 ± 0.8